Calculated relative energies of isomers, kJ/mol (gas phase, no zero-point energy; best shapes found; from a machine-learned potential)

| isomer | energy |
|---|---|
| CN(C)CC(=O)C(=O)O | 0 |
| CN1COC(=C(O)O)C1 | 96 ± 3 |
| CN(C)CC1(O)OC1=O | 101 ± 3 |

| isomer | energy |
|---|---|
| C[C@H]1[C@H](Cl)[C@H]1C(=O)F | 0 |
| C[C@@H]1C=C(F)O[C@H]1Cl | 36 ± 2 |
| CC1CC(F)=[O+][C-]1Cl | 233 ± 9 |

| isomer | energy |
|---|---|
| C/N=C(\CN)C(N)=O | 0 |
| C/N=C(\CN)C(=N)O | 62 ± 2 |
| C/N=C1\CNC1(N)O | 124 ± 2 |
| CNC1(CN)N=C1O | 196 ± 2 |

| isomer | energy |
|---|---|
| CO/C(=C/C=O)C1CCOC1 | 0 |
| COC(/C=C\O)=C1/CCOC1 | 31 ± 2 |
| C=C/C(CO)=C(\C=C/O)OC | 62 ± 2 |